Ring opening: 6 computed examples (electronic energies, gas phase; closed-shell steps only; from a machine-learned potential, ±2 kJ/mol)

(barrier; kJ/mol)
C=C=C1OC(N)(NC)N1C → C=C=C([O-])/[N+](C)=C(\N)NC: 54
NC1N=C(Cl)C(=S)S1 → NC=[N+]=C(Cl)C(=S)[S-]: 105
NC1=CCON=C1 → C=C/C(N)=C\N=O: 117
FC(=S)C1NCS1 → C=[NH+]C([S-])C(F)=S: 122
O=CC(=O)C1NN1 → N=[NH+]/C=C(\[O-])C=O: 180
C=NC(=C=O)N1CC1 → C=NC(=C=O)[N+](=C)[CH2-]: 186